Loss of formaldehyde, calculated (electronic energies, gas phase; products apart; closed-shell steps only; from a machine-learned potential)

(barrier, reaction energy; kcal/mol)
C=NN(CO)C(O)CC | C=NNC(O)CC.C=O | 47.3 ± 0.6 | 18.6 ± 0.6
COC1(N)CC(=S)O/C1=N\O | C=O.NC1=C(NO)OC(=S)C1 | 57.4 ± 0.8 | 27.2 ± 0.8
C/C=C(/N)COCO | C=C(N)C(C)O.C=O | 68.8 ± 0.6 | 12.8 ± 0.6
CC#C/C(=C/C)CO | C=O.CC=C=C=CC | 52.8 ± 0.3 | 30.0 ± 0.3
C=C(CO)NSC | C=CNSC.C=O | 94.6 ± 0.5 | 22.6 ± 0.5
C=C(C)CNCO | C=C(C)CN.C=O | 40.6 ± 0.5 | 17.3 ± 0.5